[3,3] sigmatropic shift: 6 computed examples (gas phase, electronic energies; ±3 kJ/mol)

(reaction energy; kJ/mol)
- C=C=NC(C)/C(N)=N/C → C/C=C(\N)N(C)CC#N: -48
- CC1(O/N=C(\F)Cl)C=C1 → CC1=C[C@@H]1[C@](F)(Cl)N=O: 8
- C=C[C@@H](C)[C@@](C)(C=C)C(=C)C → C=C(C)/C(C)=C/CC/C=C\C: -35
- C/C=C/[C@@H](C)[C@H](C)C#N → CC=C=NC(C)/C=C/C: 132
- C=C=NC(C)/C(N)=N/C → C/C=C(/N)N(C)CC#N: -36
- C=NN(C)S/C(C)=C/C=N → C/N=N/CC(C=N)C(C)=S: -40